Calculated reactions, lowest barriers found (gas phase, no zero-point energy; relative to separate molecules; products apart, ions in contact; closed-shell steps only)

Start: CC1CSS1.S=C=C1SC1S

| product | reaction energy (kcal/mol) | barrier (kcal/mol) | kind |
|---|---|---|---|
| CC1C=[S+]S1.[S-]/C=C1\SC1S | 27.4 ± 2.1 | 34.3 ± 2.2 | hydrogen transfer between molecules |

Start: C=CO.CC(C)(C)CN=C=O

| product | reaction energy (kcal/mol) | barrier (kcal/mol) | kind |
|---|---|---|---|
| CC(C)(C)CNC(=O)CC=O | -26.9 ± 0.8 | 18.9 ± 0.8 | addition |
| C=COC(=O)NCC(C)(C)C | -22.1 ± 0.8 | 34.5 ± 0.8 | addition |
| CC(C)(C)/C=N\C(=O)CCO | -10.0 ± 0.8 | 36.4 ± 0.8 | addition |
| C[C@@H](O)[C@@H](N=C=O)C(C)(C)C | -21.6 ± 0.8 | 85.7 ± 0.8 | addition |
| C=CC(N=C=O)C(C)(C)C.O | -8.1 ± 0.8 | 97.1 ± 0.8 |  |

Start: C#CC/C=C/N=[N+]=[N-]

| product | reaction energy (kcal/mol) | barrier (kcal/mol) | kind |
|---|---|---|---|
| C#CCC1C=N1.N#N | -25.6 ± 0.6 | 32.8 ± 2.1 | loss of nitrogen |
| C#CCC=C=NN=N | 26.6 ± 0.6 | 65.9 ± 0.6 | [1,4] hydrogen shift |
| C#CC[C@@H]1[C@H]2N=NN12 | 40.4 ± 0.6 | 74.0 ± 0.6 |  |
| C#C/C=C/C=N\N=N | 9.4 ± 0.6 | 79.3 ± 0.8 | [1,6] hydrogen shift |

Start: N#C[C@@H]1CC[C@]1(O)CN

| product | reaction energy (kcal/mol) | barrier (kcal/mol) | kind |
|---|---|---|---|
| N=C=CCCC(=O)CN | 17.5 ± 0.6 | 68.0 ± 0.6 |  |
| N#CC1=C(CN)CC1.O | 22.2 ± 0.6 | 72.4 ± 0.6 | loss of water |
| N=C1NC[C@@]2(O)CC[C@@H]12 | 0.9 ± 0.6 | 72.6 ± 0.6 |  |
| N#CCCCC(=O)CN | -9.6 ± 0.6 | 77.7 ± 0.6 |  |